Computed barriers for different R in [R]COC(C)=O with vinyl alcohol (addition) (gas phase, no zero-point energy; relative to separate molecules; lowest routes found; ±1.8 kJ/mol)

R = carbamoyl: C=CO.CC(=O)OCC(N)=O → CC(O)(CC=O)OCC(N)=O

barrier relative to R = H, reaction energy (kJ/mol)
methyl: +5, -23
methylsulfinyl: +1, -50
H: 0, -22
hydroxymethyl: +6, -18
carbamoyl: +2, -38
oxiranyl: +7, -32
dimethylamino: +14, -9
(R = H: 103 kJ/mol)